Computed reactions and their energies (electronic energies, gas phase; reactants and products apart; ±0.7 kcal/mol)

Reactant: C=C=CC(=O)OC.CBC
Product: COC(=O)/C=C/CB(C)C
Reaction energy: -48 kcal/mol

Reactant: C=C=CC(=O)OC.CBC
Product: C=C=CC=O.COB(C)C
Reaction energy: -28 kcal/mol

Reactant: C=C=CC(=O)OC.CBC
Product: C=C(/C=C(\O)OC)CBC
Reaction energy: -11 kcal/mol

Reactant: C=C=CC(=O)OC.CBC
Product: C.C=C=CC(=O)OB(C)C
Reaction energy: -50 kcal/mol